Easiest reactions found, calculated (gas phase, electronic energies; products apart; ±0.03 eV)

From COC(=O)COP(=O)(O)OC

| product | barrier (eV) | reaction energy (eV) | kind |
|---|---|---|---|
| COC1(O)COP(=O)(OC)O1 | 1.77 | 0.67 |  |
| CO.COP1(=O)OCC(=O)O1 | 2.20 | 1.01 | loss of methanol |
| COP(=O)(OC)OCC(=O)O | 3.62 | 0.22 |  |
| CO/C(O)=C/OP(=O)(O)OC | 3.79 | 1.37 | [1,3] hydrogen shift |


From COP(=O)(O)OCNC(C)=O

| product | barrier (eV) | reaction energy (eV) | kind |
|---|---|---|---|
| C=NC(C)=O.COP(=O)(O)O | 1.10 | 1.14 |  |
| C=O.COP(=O)(O)OC(C)=N | 2.04 | 1.62 | loss of formaldehyde |
| COP(=O)(O)OC/N=C(\C)O | 2.07 | 0.59 | [1,3] hydrogen shift |
| C=C(O)NCOP(=O)(O)OC | 3.02 | 1.16 | [1,3] hydrogen shift |
| CC(=O)NCOP1(O)(O)CO1 | 3.06 | 2.01 |  |
| C.COP(=O)(O)OCN=C=O | 3.87 | 0.90 | loss of methane |


From C=C(C)COP(=O)(O)OC

| product | barrier (eV) | reaction energy (eV) | kind |
|---|---|---|---|
| COP1(=O)OCC(C)(C)O1 | 1.83 | -0.42 |  |
| COP1(O)(O)C=C(C)CO1 | 2.56 | 0.98 |  |
| C=C1COP(O)(O)(OC)C1 | 2.83 | 1.22 |  |
| COP1(=O)OCC(C)CO1 | 2.85 | -0.17 |  |
| C=C(C)COP1(O)(O)CO1 | 2.90 | 2.14 |  |


From COP(=O)(O)OCN

| product | barrier (eV) | reaction energy (eV) | kind |
|---|---|---|---|
| C=N.COP(=O)(O)O | 0.75 | 0.82 |  |
| COP(=O)([O-])[OH+]CN | 1.80 | 1.19 | [1,3] hydrogen shift |
| C[OH+]P(=O)([O-])OCN | 1.97 | 1.11 | [1,3] hydrogen shift |
| COP1(O)(O)NCO1 | 2.09 | 1.42 |  |
| NCOP1(O)(O)CO1 | 3.07 | 2.23 |  |